Isomers by computed energy, kcal/mol (electronic energies, gas phase; best shapes found; ±0.7 kcal/mol)

COCC(N)N1CNCN1 < COCC1NCNCNN1 < C=NCNNC(N)COC < C=N[CH-][NH2+]NC(N)COC
0.0, 2.8, 11.0, 54.2